Calculated start, saddle point and product (electronic energies, gas phase; ±0.02 eV)

N=C1[C@@H]2C[C@]12CN → C=C(C=C=N)CN

Reactant (Å):
N -2.1 -0.3 -1.2
C -1.1 -0.7 -0.6
C 0.0 -1.6 -0.5
C 0.3 -1.4 1.0
C -0.1 -0.2 0.2
C 0.8 1.0 0.0
N 0.3 2.1 1.0
H -2.4 -1.0 -1.9
H 0.7 -1.9 -1.2
H -0.4 -1.8 1.7
H 1.3 -1.5 1.3
H 0.7 1.4 -1.0
H 1.8 0.8 0.2
H 0.9 2.9 0.8
H -0.6 2.3 0.8

Transition state (Å), 1.80 eV above it:
N -2.2 -0.2 -0.9
C -1.0 -0.8 -0.7
C 0.1 -1.5 -1.0
C 0.4 -1.1 1.2
C 0.2 -0.3 0.1
C 0.8 1.0 -0.1
N 0.3 1.9 0.9
H -2.6 -0.7 -1.7
H 0.5 -2.5 -0.9
H -0.4 -1.9 1.5
H 1.3 -1.1 1.9
H 0.7 1.3 -1.1
H 1.9 0.9 0.1
H 0.7 2.9 0.8
H -0.7 2.1 0.7

Product (Å), at -1.02 eV:
N -1.7 -0.4 -2.6
C -1.1 -0.8 -1.7
C -0.5 -1.3 -0.6
C 0.8 -1.1 1.5
C 0.2 -0.5 0.4
C 0.2 1.0 0.2
N 0.8 1.7 1.3
H -1.2 -0.2 -3.5
H -0.6 -2.4 -0.4
H 0.7 -2.2 1.6
H 1.3 -0.5 2.2
H -0.8 1.3 -0.1
H 0.8 1.1 -0.7
H 0.9 2.7 1.0
H 0.2 1.6 2.1

Changing bonds at start, saddle and product (Å; atoms numbered as listed): C2–C5 1.44, 1.54, 2.45; C3–C4 1.50, 2.23, 2.44


CC(=S)CO → C=O.CC=S (loss of formaldehyde)

Reactant (Å):
C -0.0 0.6 -0.4
C 0.8 -0.3 -1.1
S -0.6 2.0 -1.0
C -0.4 0.3 1.1
O -0.8 -1.0 1.2
H 1.0 -0.0 -2.1
H 1.8 -0.4 -0.6
H 0.4 -1.3 -1.0
H 0.6 0.3 1.6
H -1.1 1.0 1.5
H -1.7 -1.1 0.9

Transition state (Å), 4.18 eV above it:
C -0.3 0.4 -0.5
C 0.6 -0.5 -1.2
S -0.9 1.8 -1.1
C -0.3 0.3 1.5
O -0.9 -0.8 1.8
H 0.8 -0.2 -2.2
H 1.6 -0.6 -0.7
H 0.2 -1.5 -1.2
H 0.8 0.3 1.5
H -0.8 1.2 1.6
H -0.9 -0.4 0.5

Product (Å), at 0.73 eV:
C 0.1 -0.1 -0.7
C 0.3 -0.9 -1.9
S 0.2 1.5 -0.6
C -0.4 0.9 2.4
O -0.5 -0.3 2.4
H 0.5 -0.3 -2.8
H 1.2 -1.6 -1.8
H -0.6 -1.5 -2.1
H 0.5 1.5 2.6
H -1.3 1.6 2.3
H -0.1 -0.7 0.2

Bond lengths, start to saddle to product (Å; atoms in order): C1–C4 1.51, 1.98, 3.33; O5–H11 0.96, 1.35, 2.27; C1–H11 2.70, 1.45, 1.09


COc1ccc(C(C)=S)cc1 → C=C1S[C@@H]2C=C(OC)C=C[C@H]12

Reactant (Å):
C 2.3 -1.5 -0.0
C 2.2 -2.8 -0.7
S 3.7 -1.0 0.7
C 1.1 -0.7 -0.0
C -0.1 -1.2 -0.5
C -1.3 -0.4 -0.5
C -1.3 0.8 0.1
O -2.5 1.5 0.0
C -2.5 2.8 0.6
C -0.1 1.4 0.6
C 1.0 0.6 0.5
H 1.9 -2.7 -1.8
H 3.2 -3.3 -0.7
H 1.5 -3.5 -0.2
H -0.2 -2.2 -1.0
H -2.2 -0.8 -0.9
H -3.6 3.1 0.5
H -1.9 3.5 0.1
H -2.3 2.8 1.6
H -0.1 2.4 1.0
H 1.9 1.0 1.0

Transition state (Å), 3.54 eV above it:
C 2.3 -1.7 0.2
C 2.3 -2.7 -0.8
S 3.5 -1.2 1.2
C 1.0 -0.8 0.0
C -0.3 -1.4 -0.2
C -1.4 -0.7 -0.1
C -1.3 0.7 0.1
O -2.5 1.4 0.2
C -2.4 2.8 0.4
C -0.1 1.3 0.3
C 1.1 0.5 0.3
H 1.8 -1.1 -1.0
H 3.2 -3.3 -0.9
H 1.5 -3.0 -1.4
H -0.3 -2.5 -0.3
H -2.4 -1.1 -0.2
H -3.5 3.1 0.4
H -1.9 3.3 -0.4
H -2.0 3.0 1.4
H 0.0 2.4 0.5
H 2.0 1.0 0.5

Product (Å), at 1.55 eV:
C 2.0 -1.7 -0.3
C 2.5 -2.9 -0.6
S 2.2 -0.5 1.0
C 0.9 -0.8 -1.0
C -0.5 -1.3 -0.8
C -1.4 -0.6 -0.2
C -1.1 0.7 0.3
O -2.3 1.3 0.8
C -2.1 2.6 1.3
C 0.1 1.3 0.3
C 1.2 0.5 -0.2
H 1.1 -0.7 -2.1
H 3.2 -3.3 0.1
H 2.1 -3.4 -1.4
H -0.7 -2.3 -1.2
H -2.4 -1.0 -0.0
H -3.1 2.9 1.7
H -1.8 3.3 0.6
H -1.4 2.6 2.2
H 0.3 2.3 0.7
H 1.9 1.1 -0.8

Changing bonds at start, saddle and product (Å; atoms numbered as listed): C2–H12 1.09, 1.71, 2.95; S3–C11 3.10, 3.13, 1.87; C4–H12 2.79, 1.33, 1.09